Loss of acetaldehyde: 10 computed examples (electronic energies, gas phase; products apart; closed-shell steps only)

barrier, reaction energy in kcal/mol
C=C=C=C(CC)C(C)O → C=C=C=CCC.CC=O: 84 ± 1, 16 ± 1
C=C=C(COCO)C(C)O → CC#CCOCO.CC=O: 44 ± 1, 16 ± 1
CC([SiH3])ON → CC=O.N[SiH3]: 41 ± 1, -48 ± 1
CC(O)CN(C)C → CC=O.CN(C)C: 91 ± 1, 17 ± 1
CCOC(O)C#CF → CC=O.OC=C=CF: 39 ± 1, -7 ± 1
CCOC(C)(C)C(C)C → CC(C)C(C)C.CC=O: 87 ± 2, 6 ± 1
CCCOC(C)NSC → CC=O.CCCNSC: 75 ± 1, 11 ± 1
C=C=C(COCO)C(C)O → C=C=CCOCO.CC=O: 84 ± 1, 17 ± 1
CCOC([SiH3])=C=S → CC=O.[SiH3]C#CS: 47 ± 1, 8 ± 1
CB1C(C)=C1C(C)O → CB1C=C1C.CC=O: 88 ± 1, 17 ± 1